Calculated barriers (electronic energies, gas phase; relative to separate molecules; closed-shell steps only; from a machine-learned potential)

reaction, barrier (kcal/mol)
C[C@@]12CC[C@@H](OC1)SS2 -> CC1(SS)CC=COC1 | 50.3 ± 0.6
C[C@@]12CC[C@@H](OC1)SS2 -> CC1=COC([SH]=S)CC1 | 53.0 ± 0.7
C[C@@]12CC[C@@H](OC1)SS2 -> CC1=CCC(SS)OC1 | 54.7 ± 2.1
C[C@@]12CC[C@@H](OC1)SS2 -> CC1(CO)CC[C]SS1 | 70.0 ± 0.6
C[C@@]12CC[C@@H](OC1)SS2 -> CCC1OC=C(C)SS1 | 85.3 ± 2.1
C[C@@]12CC[C@@H](OC1)SS2 -> CC12CC[CH-][S+](OC1)S2 | 86.4 ± 2.1
CC[C@@]1(CS[SiH3])CC[C@@H]1C -> C=C(C)C(C)(CC)CS[SiH3] | 83.3 ± 2.1
C=NC1(S)CS1.CC(=O)C(=O)Cl -> CC(=O)C1(Cl)OCN=C(S)CS1 | 19.0 ± 0.8
C=NC1(S)CS1.CC(=O)C(=O)Cl -> CC1(C(=O)Cl)OCN=C(S)CS1 | 21.4 ± 0.9
C=NC1(S)CS1.CC(=O)C(=O)Cl -> C=C(OCNC1(S)CS1)C(=O)Cl | 29.0 ± 0.9
C=NC1(S)CS1.CC(=O)C(=O)Cl -> C=N[C@@]1(S[C@](C)(O)C(=O)Cl)CS1 | 34.9 ± 0.8
C=NC1(S)CS1.CC(=O)C(=O)Cl -> C=N[C@@]1(S[C@](O)(Cl)C(C)=O)CS1 | 41.4 ± 0.9
C[SiH2]C(O)=S.O=C=CN1CO1 -> C[SiH](OC/N=C/C=O)C(O)=S | 5.5 ± 0.8
C[SiH2]C(O)=S.O=C=CN1CO1 -> C[Si@@H](C(O)=S)[C@@H](C=O)N1CO1 | 27.3 ± 0.8
C[C@@H](P)C[C@H]1CO1 -> CC(P)/C=C/CO | 61.4 ± 0.5
C[C@@H](P)C[C@H]1CO1 -> CC(P)CCC=O | 62.0 ± 2.1
C[C@@H](P)C[C@H]1CO1 -> CC(P)/C=C\CO | 66.7 ± 0.5
C[C@@H](P)C[C@H]1CO1 -> C=CCC1CO1.P | 69.7 ± 0.5
C[C@@H](P)C[C@H]1CO1 -> C[C@@H]1C[C@@H](CO)P1 | 74.0 ± 2.1
C1CC2(C1)CCOC2 -> C=C.C=C1CCOC1 | 68.3 ± 2.0
C1CC2(C1)CCOC2 -> C=CC1(CO)CCC1 | 84.0 ± 0.3
C1CC2(C1)CCOC2 -> C=C1CCCOCC1 | 96.7 ± 2.0
C1CC2(C1)CCOC2 -> CCCC1=CCOC1 | 97.4 ± 0.3
C1CC2(C1)CCOC2 -> C1C[C@@H]2CC[C@@H]2CO1 | 130.9 ± 2.0
C[C@@H]1C=C[C@@H]2CN1[C@H]2Cl -> C=NC(C)/C=C\C=C\Cl | 51.3 ± 2.1
C=C1CCC12CN2 -> C=[NH+][C-]1CCC1=C | 42.5 ± 0.5
C=C1CCC12CN2 -> C=C1CCCC1=N | 65.3 ± 2.1
C=C1CCC12CN2 -> C=C1CC=C1CN | 71.7 ± 0.5
C=C1CCC12CN2 -> C=CCCC1=NC1 | 90.6 ± 0.5